Computed reactions, easiest found (gas phase, no zero-point energy; reactants and products apart; closed-shell steps only; from a machine-learned potential, ±0.7 kcal/mol)

# O=C1NNC1O.OCO/C=N/O
1. NNC(O)C(=O)OCO/C=N/O; Ea = 29 kcal/mol; reaction energy -23 kcal/mol
2. O=N[C@@H](OCO)[C@@]1(O)NN[C@H]1O; Ea = 42 kcal/mol; reaction energy 16 kcal/mol  (addition)

# N=CC(NN)NS
1. NN[C@@H]1[C@@H](N)N1S; Ea = 51 kcal/mol; reaction energy 16 kcal/mol
2. N=NC(CN)NS; Ea = 61 kcal/mol; reaction energy 2 kcal/mol
3. N/C=C(\NN)NS; Ea = 79 kcal/mol; reaction energy 1 kcal/mol  ([1,3] hydrogen shift)

# C=C(N)C(/C=C(\C)F)ON
1. C=C(F)[C@@H]1[C@@H](ON)[C@@]1(C)N; Ea = 46 kcal/mol; reaction energy 14 kcal/mol
2. C=C(N)/C=C/C(C)F.N=O; Ea = 47 kcal/mol; reaction energy 24 kcal/mol
3. C=C(N)/C=C\C(C)F.N=O; Ea = 52 kcal/mol; reaction energy 25 kcal/mol

# CC/C(S)=C/N.CC1=C(O)NN1
1. CCC(=S)[C@@H](N)[C@]1(O)NN[C@H]1C; Ea = 18 kcal/mol; reaction energy -29 kcal/mol  (addition)

# C=CCC1(Br)C=C(O)N1
1. C=CC/C(Br)=C\C(=N)O; Ea = 28 kcal/mol; reaction energy -22 kcal/mol  (ring opening)
2. OC1=N[C@@]2(Br)CCC[C@@H]12; Ea = 42 kcal/mol; reaction energy -35 kcal/mol
3. C[C@@H]1C[C@]2(Br)N=C(O)[C@H]12; Ea = 43 kcal/mol; reaction energy -11 kcal/mol
4. C=CCC(N)(Br)C=C=O; Ea = 52 kcal/mol; reaction energy -18 kcal/mol
5. C=CCC1(Br)CC(O)=N1; Ea = 78 kcal/mol; reaction energy -16 kcal/mol

# C=C1OC([SiH3])=C=C(C)N1O
1. C/C(C#C[SiH3])=N\O.C=C=O; Ea = 11 kcal/mol; reaction energy -22 kcal/mol  (retro-[4+2] cycloaddition)